Easiest reactions found, calculated (gas phase, electronic energies; relative to separate molecules; ±1 kcal/mol)

C=CC(=C)C.ClCc1ccc(Cl)cc1
  C=C[C@]1(C)C[C@@H]2C=C(CCl)[C@H]1C=C2Cl   ΔE = 4.0 kcal/mol, Ea = 34.8 kcal/mol  ([4+2] cycloaddition)
  C=C[C@]1(C)C[C@@]2(CCl)C=C[C@]1(Cl)C=C2   ΔE = 5.5 kcal/mol, Ea = 35.5 kcal/mol  ([4+2] cycloaddition)
  CC1=CC[C@]2(CCl)C=CC(Cl)=C[C@@H]2C1   ΔE = -10.8 kcal/mol, Ea = 36.9 kcal/mol  ([4+2] cycloaddition)